Loss of chloride, calculated reaction energy and barrier (gas phase, electronic energies; relative to the pair in contact; products in contact)

(reaction energy, barrier; kcal/mol)
C[O-].FC(F)(F)CCCl → C=CC(F)(F)F.CO.[Cl-]: -37.5 ± 0.6, 0.3 ± 0.6
C#CCCCl.C=C[O-] → C#CC=C.C=CO.[Cl-]: -23.1 ± 0.6, 11.0 ± 0.6
CCCl.[BH4-] → B.CC.[Cl-]: -9.9 ± 0.3, 18.8 ± 0.3
COc1ccc(C(C)Cl)cc1.[BH4-] → B.CCc1ccc(OC)cc1.[Cl-]: -10.8 ± 0.8, 22.8 ± 0.8
CCC(C)Cl.C[S-] → C=CCC.CS.[Cl-]: -11.2 ± 0.5, 33.4 ± 0.5
C=C[O-].COCCCCl → C=C.C=COCOC.[Cl-]: -7.5 ± 0.6, 53.5 ± 0.7